Easiest reactions found, calculated (electronic energies, gas phase; products apart, ions in contact; closed-shell steps only)

From NC[C@H](O)C[C@H]1CO1

| product | barrier (eV) | reaction energy (eV) |
|---|---|---|
| O[C@H]1CNC[C@@H](O)C1 | 2.26 ± 0.02 | -1.19 ± 0.02 |
| CC(=O)CC(O)CN | 2.61 ± 0.09 | -1.29 ± 0.02 |
| NCC(O)/C=C/CO | 2.66 ± 0.02 | -0.44 ± 0.02 |
| CN.O=CCC1CO1 | 3.58 ± 0.09 | 0.81 ± 0.02 |
| CC1CO1.NCC=O | 3.92 ± 0.02 | 0.66 ± 0.02 |

From COC(=O)CC(O)CN

| product | barrier (eV) | reaction energy (eV) |
|---|---|---|
| CO[C@]1(O)C[C@H](O)CN1 | 1.97 ± 0.03 | 0.53 ± 0.03 |
| C=C(O)OC.NCC=O | 2.03 ± 0.03 | 1.80 ± 0.03 |
| CO.NCC1CC(=O)O1 | 2.60 ± 0.03 | 1.17 ± 0.03 |
| COC(=O)C/C=C\N.O | 3.23 ± 0.03 | 0.39 ± 0.03 |
| COC(C)=O.NCC=O | 3.98 ± 0.03 | 0.67 ± 0.03 |
| CN.COC(=O)CC=O | 4.35 ± 0.03 | 0.87 ± 0.03 |

From NCC(CCO)OC(F)(F)F

| product | barrier (eV) | reaction energy (eV) |
|---|---|---|
| NC/C=C/CO.OC(F)(F)F | 2.45 ± 0.03 | 0.75 ± 0.03 |
| N/C=C\CCO.OC(F)(F)F | 2.61 ± 0.03 | 0.42 ± 0.03 |
| NC/C=C\CO.OC(F)(F)F | 2.71 ± 0.03 | 0.83 ± 0.03 |
| NCC(F)CCO.O=C(F)F | 2.84 ± 0.03 | 0.45 ± 0.03 |
| [NH3+]C[C-](CCO)OC(F)(F)F | 2.97 ± 0.03 | 2.81 ± 0.03 |
| C=CC(CN)OC(F)(F)F.O | 3.04 ± 0.03 | 0.56 ± 0.03 |
| C=O.CC(CN)OC(F)(F)F | 4.13 ± 0.03 | 0.75 ± 0.03 |

From CC(CN)CO

| product | barrier (eV) | reaction energy (eV) |
|---|---|---|
| C[C-](C[NH3+])CO | 3.03 ± 0.02 | 2.80 ± 0.02 |
| C=C(C)CO.N | 3.03 ± 0.02 | 0.60 ± 0.02 |
| C=C(C)CN.O | 3.16 ± 0.02 | 0.47 ± 0.02 |
| C=O.CCCN | 3.77 ± 0.02 | 0.90 ± 0.02 |
| CC(C=O)CN.[H][H] | 3.98 ± 0.02 | 1.05 ± 0.02 |
| CC1CNC1.O | 4.15 ± 0.02 | 0.96 ± 0.02 |
| CCC(O)CN | 4.38 ± 0.02 | -0.15 ± 0.02 |
| C=N.CCCO | 4.55 ± 0.02 | 1.03 ± 0.02 |
| CCC(N)CO | 5.36 ± 0.02 | -0.08 ± 0.02 |

From NCC(CS)CC(=O)O

| product | barrier (eV) | reaction energy (eV) |
|---|---|---|
| O.O=C1CC(CS)CN1 | 1.87 ± 0.03 | 0.09 ± 0.03 |
| NCC1CSC(O)(O)C1 | 1.96 ± 0.03 | 0.39 ± 0.03 |
| NCC1CSC(=O)C1.O | 2.06 ± 0.03 | 0.31 ± 0.03 |
| C=C(CS)CC(=O)O.N | 3.04 ± 0.03 | 0.58 ± 0.03 |
| C=C(CN)CC(=O)O.S | 3.22 ± 0.03 | 0.87 ± 0.03 |
| CC(CN)CS.O=C=O | 3.37 ± 0.03 | -0.22 ± 0.03 |
| NCC(C=C=O)CS.O | 3.63 ± 0.03 | 1.63 ± 0.03 |
| C=S.NCCCC(=O)O | 3.64 ± 0.03 | 1.18 ± 0.03 |

From CCC(CN)CO

| product | barrier (eV) | reaction energy (eV) |
|---|---|---|
| C=C(CC)CN.O | 3.18 ± 0.02 | 0.52 ± 0.02 |
| C=C(CC)CO.N | 3.20 ± 0.02 | 0.64 ± 0.02 |
| C=O.CCCCN | 4.13 ± 0.02 | 0.93 ± 0.02 |
| C=N.CCCCO | 4.71 ± 0.02 | 1.05 ± 0.02 |
| CCCC(N)CO | 5.29 ± 0.02 | -0.06 ± 0.02 |

From NCC(Cc1ccc(Cl)cc1)c1ccncc1

| product | barrier (eV) | reaction energy (eV) |
|---|---|---|
| C=N.Clc1ccc(CCc2ccncc2)cc1 | 4.49 ± 0.05 | 0.98 ± 0.05 |

From NCC(CCO)CCO

| product | barrier (eV) | reaction energy (eV) |
|---|---|---|
| C=C(CCO)CCO.N | 3.26 ± 0.03 | 0.59 ± 0.03 |
| C=O.CC(CN)CCO | 4.07 ± 0.03 | 0.69 ± 0.03 |
| CC=O.NCCCCO | 4.62 ± 0.03 | 0.49 ± 0.03 |
| C=N.OCCCCCO | 4.63 ± 0.03 | 0.96 ± 0.03 |

From C[Si](C)(C)CC(Cl)CN

| product | barrier (eV) | reaction energy (eV) |
|---|---|---|
| C[Si](C)(C)CC1C[NH2+]1.[Cl-] | 1.91 ± 0.03 | 0.85 ± 0.03 |
| C[Si](C)(C)C/C=C/N.Cl | 2.05 ± 0.03 | 0.68 ± 0.03 |
| C[Si](C)(C)/C=C/CN.Cl | 2.07 ± 0.03 | 0.91 ± 0.03 |
| C[Si](C)(C)C(Cl)CCN | 2.72 ± 0.03 | 0.07 ± 0.03 |
| C=C(Cl)C[Si](C)(C)C.N | 3.09 ± 0.03 | 0.59 ± 0.03 |
| C.C[Si](C)=CC(Cl)CN | 3.84 ± 0.03 | 2.09 ± 0.03 |
| C.C=[Si](C)CC(Cl)CN | 4.13 ± 0.03 | 2.25 ± 0.03 |

From CC(CN)CC#N

| product | barrier (eV) | reaction energy (eV) |
|---|---|---|
| CC1CNC(=N)C1 | 2.89 ± 0.02 | -0.24 ± 0.02 |
| C=C(C)CC#N.N | 3.14 ± 0.02 | 0.63 ± 0.02 |
| C=C=N.C=CCN | 3.21 ± 0.02 | 2.33 ± 0.02 |
| C/C=C\N.C=C=N | 3.22 ± 0.02 | 2.05 ± 0.02 |
| CC(C=C=N)CN | 4.12 ± 0.02 | 1.23 ± 0.02 |
| CC1C[C]NNC1 | 4.12 ± 0.03 | 2.62 ± 0.02 |
| C=N.CCCC#N | 4.68 ± 0.02 | 1.02 ± 0.02 |

From NCCCC(F)(F)F

| product | barrier (eV) | reaction energy (eV) |
|---|---|---|
| C=CCC(F)(F)F.N | 3.04 ± 0.03 | 0.70 ± 0.02 |
| F.NCCC=C(F)F | 3.29 ± 0.02 | 1.41 ± 0.02 |
| F.NCC1CC1(F)F | 4.37 ± 0.02 | 1.74 ± 0.02 |
| C=N.CCC(F)(F)F | 4.65 ± 0.02 | 0.93 ± 0.02 |
| N=CCCC(F)(F)F.[H][H] | 4.74 ± 0.02 | 1.34 ± 0.02 |
| NCCC(F)(F)CF | 4.93 ± 0.02 | 0.59 ± 0.02 |

From CC(CN)c1ccc(Cl)cc1

| product | barrier (eV) | reaction energy (eV) |
|---|---|---|
| C/C=C1\C=CC(Cl)=CC1.C=N | 2.93 ± 0.03 | 2.35 ± 0.03 |
| C[C@H]1CN[C@@H]2C=C(Cl)C=C[C@@H]12 | 3.72 ± 0.03 | 1.26 ± 0.03 |
| C[C@H]1[C@H](N)[C@@]12C=C[C@@H](Cl)C=C2 | 3.77 ± 0.03 | 1.60 ± 0.03 |
| C[C@H]1CN[C@]12C=CC(Cl)=CC2 | 3.87 ± 0.03 | 1.80 ± 0.03 |
| NC[C@H]1C[C@@]12C=C[C@@H](Cl)C=C2 | 3.94 ± 0.03 | 1.71 ± 0.03 |
| CC(CN)=C1C=CC(Cl)C=C1 | 4.24 ± 0.03 | 1.20 ± 0.03 |
| C=N.CCc1ccc(Cl)cc1 | 4.41 ± 0.03 | 0.99 ± 0.03 |
| C[C@H]1CN[C@]2(Cl)C=CC1=CC2 | 4.98 ± 0.03 | 2.48 ± 0.03 |